[3,3] sigmatropic shift, calculated barrier and reaction energy (gas phase, no zero-point energy; closed-shell steps only; machine-learned potential, ±0.6 kcal/mol)

barrier, reaction energy in kcal/mol
- C#CCC/C=N/O → C=C=CN(O)C=C: 46.9, 17.7
- CC#CC/C(=N\O)C(=O)O → C=C=C(C)OC(O)=C=NO: 76.0, 61.8
- C=CC(N)(CC=O)OC → C=COC/C=C(/N)OC: 45.6, 15.4
- C=CCC/C(Br)=N/O → C=CCN(O)C(=C)Br: 49.0, 20.5
- C=COC(C)/C(=C/C)CN → C/C=C(/CN)C(C)CC=O: 33.4, -15.2
- CC=C=NCOC=N → C=N/C(=C/C)NC=O: 21.9, -22.8
- C=CC=C=C=NC(C)N=C → C=C/C=C(/C#N)C/N=C/C: 15.6, -44.3
- C=CCC/C=N\O → C=CCN(O)C=C: 48.6, 16.5
- C#COC1(NC)C=C1C → CNC1=C(C)C1C=C=O: 8.0, -35.7
- CC/C=C\NSC(C)=C=O → CCC(C=N)C(=O)C(C)=S: 24.6, -15.0
- C=CC(N)(CC=O)OC → C=COC/C=C(\N)OC: 49.2, 9.5
- O=C=C=NOC1C=N1 → O=C=C(N=O)C1C=N1: 9.4, -19.2